Lowest calculated barriers found (gas phase, no zero-point energy; products apart; closed-shell steps only; machine-learned potential, ±0.5 kcal/mol)

reaction, reaction energy, barrier (kcal/mol)
CP[C@H](C)[C@@H](C)O -> C/C=C(\C)PC.O | 11.5 | 66.9
CP[C@H](C)[C@@H](C)O -> CC=O.CCPC | 14.0 | 87.8
CP[C@H](C)[C@@H](C)O -> C.CPC(C)C=O | 8.8 | 90.9
CP[C@H](C)[C@@H](C)O -> CCC(C)OPC | -8.3 | 95.3